Calculated relative energies of isomers, kcal/mol (gas phase, electronic energies; best shapes found; machine-learned potential, ±0.6 kcal/mol)

CNC(CS)(CCl)OC ≈ CNC(S)(CCCl)OC < C[NH2+]C([CH-]Cl)(CS)OC
0.0, 0.0, 57.1